Easiest reactions found, calculated (gas phase, electronic energies; reactants and products apart; machine-learned potential, ±2 kJ/mol)

Reactions of BO.C=CCC=O
  C=CCCOBO   ΔE = -228 kJ/mol   barrier 48 kJ/mol  (addition)
  O=CCCCBO   ΔE = -142 kJ/mol   barrier 49 kJ/mol  (addition)
  CC(BO)CC=O   ΔE = -152 kJ/mol   barrier 63 kJ/mol  (addition)
  C[C@H]1C[C@H]1OBO   ΔE = -199 kJ/mol   barrier 73 kJ/mol
  BOC(O)CC=C   ΔE = -48 kJ/mol   barrier 155 kJ/mol  (addition)
  C=C(BO)CC=O.[H][H]   ΔE = -8 kJ/mol   barrier 165 kJ/mol
  C=CCC(=O)BO.[H][H]   ΔE = 9 kJ/mol   barrier 173 kJ/mol
  OBC[C@H]1C[C@H]1O   ΔE = -79 kJ/mol   barrier 186 kJ/mol
  BOC(C)CC=O   ΔE = -72 kJ/mol   barrier 209 kJ/mol  (addition)
  OBCC1CCO1   ΔE = -79 kJ/mol   barrier 216 kJ/mol

---

Reactions of BO.CC(=O)[N+](=O)[O-]
  BOC(C)=O.O=NO   ΔE = -47 kJ/mol   barrier 83 kJ/mol

---

Reactions of BO.CC(=O)CC(C)=O
  CC(=O)CC(C)OBO   ΔE = -211 kJ/mol   barrier 48 kJ/mol  (addition)
  CC(=O)CC(=O)CBO.[H][H]   ΔE = 11 kJ/mol   barrier 186 kJ/mol

---

Reactions of BO.Cc1ccc(CC=O)cc1
  Cc1ccc(CCOBO)cc1   ΔE = -227 kJ/mol   barrier 54 kJ/mol  (addition)
  C[C@@]1(BO)C=C[C@@H](CC=O)C=C1   ΔE = 18 kJ/mol   barrier 195 kJ/mol  (addition)
  BOC1CC(CC=O)=CC=C1C   ΔE = 79 kJ/mol   barrier 261 kJ/mol  (addition)